Reactions found by calculation (gas phase, electronic energies; products apart; closed-shell steps only; from a machine-learned potential)

CC(C)[C:1]#C[NH:2][CH:3](CCl)[CH3:4] → CC(C)[CH:1]=C=[NH:2].ClC[CH:3]=[CH2:4] (fragmentation): broken N2–C3, C4–H5; formed C1–H5; barrier 212 ± 3 kJ/mol; reaction energy 47 ± 3 kJ/mol

CC(C)C#C[NH:1][CH:2](C)[CH2:3]Cl → C/[CH:2]=[CH:3]\Cl.CC(C)C#C[NH2:1] (fragmentation): broken N1–C2, C3–H4; formed N1–H4; barrier 322 ± 3 kJ/mol; reaction energy 86 ± 3 kJ/mol

CC(C)C#C[NH:1][CH:2](C)[CH2:3]Cl → CC(C)C#C/[N:1]=[CH:2]\C.Cl[CH3:3] (loss of chloromethane): broken N1–H4, C2–C3; formed C3–H4; barrier 360 ± 9 kJ/mol; reaction energy 81 ± 3 kJ/mol

---

C[C@@H]1[C@H](S)C[O:3][CH2:2][SiH2:1]1 → C[C@@H]1[C@H](S)C[O:3][Si@H:1]1[CH3:2] (rearrangement): broken Si1–H4, C2–O3; formed Si1–O3, C2–H4; barrier 262 ± 2 kJ/mol; reaction energy -186 ± 2 kJ/mol

C[C@@H]1[C@H](S)C[O:2]C[SiH2:1]1 → C[C@@H]1[C@H](S)C[OH+:2]C[SiH-:1]1 (hydrogen shift): broken Si1–H3; formed O2–H3; barrier 295 ± 2 kJ/mol; reaction energy 292 ± 2 kJ/mol

C[C@H]1[SiH2]C[O:1][CH2:2][C@H:3]1S → CC([SiH2]C[OH:1])[C:3](S)=[CH2:2] (rearrangement): broken O1–C2, C3–H4; formed O1–H4; barrier 302 ± 2 kJ/mol; reaction energy 40 ± 2 kJ/mol

C[C@H:1]1[SiH2]COC[C@H:2]1[SH:3] → C[CH2:1][SiH2]COC[CH:2]=[S:3] (rearrangement): broken C1–C2, S3–H4; formed C1–H4; barrier 317 ± 2 kJ/mol; reaction energy 78 ± 2 kJ/mol

C[C@H]1[SiH2]CO[CH2:1][C@H:2]1[SH:3] → CC([SiH2]CO[CH3:1])[CH:2]=[S:3] (rearrangement): broken C1–C2, S3–H4; formed C1–H4; barrier 382 ± 2 kJ/mol; reaction energy 72 ± 2 kJ/mol

---

CC1/C(=N/O)OC[P:2]([CH3:3])[O:1]1 → CC(/C(=N/O)OC[P:2]=[CH2:3])[OH:1] (rearrangement): broken O1–P2, C3–H4; formed O1–H4; barrier 273 ± 3 kJ/mol; reaction energy 139 ± 3 kJ/mol

CP1CO/C(=N\O)[CH:2]([CH3:1])[O:3]1 → CP(CO/C(=N\O)[CH:2]=[CH2:1])[OH:3] (rearrangement): broken C1–H4, C2–O3; formed O3–H4; barrier 276 ± 3 kJ/mol; reaction energy 34 ± 3 kJ/mol

CP1CO/[C:3](=[N:4]\O)[CH:1](C)[O:2]1 → CP1CO[C@:3]2([C@@H:1](C)[N:4]2O)[O:2]1 (rearrangement): broken C1–O2; formed C1–N4, O2–C3; barrier 297 ± 9 kJ/mol; reaction energy 86 ± 3 kJ/mol

CP1CO/C(=[N:2]\O)[CH:1](C)O1 → CP1COC([NH:2]O)=[C:1](C)O1 ([1,3] hydrogen shift): broken C1–H3; formed N2–H3; barrier 311 ± 3 kJ/mol; reaction energy 40 ± 3 kJ/mol

---

CC(=O)C#C[CH:1]1[CH2:2][CH2:3][O:4]1 → CC(=O)C#C[CH:1]=[CH2:2].[CH2:3]=[O:4] (retro-[2+2] cycloaddition): broken C1–O4, C2–C3; barrier 228 ± 8 kJ/mol; reaction energy 29 ± 2 kJ/mol

CC(C#C[CH:2]1CCO1)=[O:1] → CC(=C=C=[C:2]1CCO1)[OH:1] ([1,5] hydrogen shift): broken C2–H3; formed O1–H3; barrier 251 ± 2 kJ/mol; reaction energy 54 ± 2 kJ/mol

CC(=O)C#C[CH:1]1[CH2:2][CH2:3][O:4]1 → CC(=O)C#C[CH:1]=[O:4].[CH2:2]=[CH2:3] (retro-[2+2] cycloaddition): broken C1–C2, C3–O4; barrier 273 ± 2 kJ/mol; reaction energy 39 ± 2 kJ/mol

C(#CC1CCO1)C([CH3:1])=[O:2] → C(#CC1CCO1)C(=[CH2:1])[OH:2] ([1,3] hydrogen shift): broken C1–H3; formed O2–H3; barrier 288 ± 2 kJ/mol; reaction energy 42 ± 2 kJ/mol

CC(=O)C#C[CH:1]1[CH2:2]C[O:3]1 → CC(=O)C#C/[CH:1]=[CH:2]/C[OH:3] (rearrangement): broken C1–O3, C2–H4; formed O3–H4; barrier 371 ± 2 kJ/mol; reaction energy -56 ± 2 kJ/mol

CC(C#C[CH:2]1OC[CH2:3]1)=[O:1] → CC1=C=C=[CH:2]OC[CH2:3][O:1]1 ([1,5] shift of a group): broken C2–C3; formed O1–C3; barrier 394 ± 9 kJ/mol; reaction energy 80 ± 2 kJ/mol